Lowest calculated barriers found (gas phase, no zero-point energy; products apart, ions in contact; from a machine-learned potential)

Start: CCC(N)(N)SC(C)C

| product | barrier (kJ/mol) | reaction energy (kJ/mol) | kind |
|---|---|---|---|
| CC(C)S.CCC(=N)N | 226 ± 3 | +35 ± 3 |  |
| C/C=C(\N)SC(C)C.N | 311 ± 3 | +56 ± 3 | loss of ammonia |
| CC(C)N.CCC(N)=S | 318 ± 3 | +25 ± 3 |  |
| CCC(N)(SN)C(C)C | 332 ± 3 | +34 ± 3 |  |
| CC.CC(C)SC(=N)N | 405 ± 3 | +30 ± 3 | loss of ethane |

Start: CC(=O)[SH+]CC(C)(C)C

| product | barrier (kJ/mol) | reaction energy (kJ/mol) | kind |
|---|---|---|---|
| CC(=O)S.CC[C+](C)C | 116 ± 3 | +31 ± 3 |  |
| C.CC1=[S+]CC(C)(C)O1 | 169 ± 3 | -60 ± 3 | loss of methane |
| C.CC(C)(C)C[S+]=C=O | 279 ± 3 | +55 ± 3 | loss of methane |

Start: C=CSCCCCl

| product | barrier (kJ/mol) | reaction energy (kJ/mol) | kind |
|---|---|---|---|
| C=CCCl.CC=S | 199 ± 2 | +91 ± 2 |  |
| C=CCSC=C.Cl | 266 ± 2 | +78 ± 2 | loss of hydrogen chloride |
| ClCC1CCCS1 | 337 ± 9 | -88 ± 2 |  |
| C=C.S=CCCCl | 337 ± 9 | +102 ± 2 | loss of ethylene |
| C[C@@H]1SCC[C@H]1Cl | 373 ± 2 | -95 ± 2 |  |